Ring closure (ring of 4), calculated barrier and reaction energy (gas phase, electronic energies; from a machine-learned potential)

barrier, reaction energy in kcal/mol
- C=C(/C=C(\N)O[SiH2]C)CC → CCC1=CC(N)(O[SiH2]C)C1: 49.4 ± 0.7, 11.7 ± 0.7
- O=Nc1[c-][nH+]cs1 → C1=[NH+]C2=C([N-]O2)S1: 42.8 ± 2.1, 19.1 ± 0.6
- C=C=C(P)C=C → C=C1CC=C1P: 36.4 ± 0.4, -3.7 ± 0.4
- C=C(/N=C/C)NO → CC1CC(NO)=N1: 35.9 ± 0.5, 1.4 ± 0.5
- C=C(/N=C/OC)OC → COC1=NC(OC)C1: 33.7 ± 0.6, 6.1 ± 0.6
- O=C=C(S)C1=C(Cl)CCO1 → O=C1C(S)=C2OCCC12Cl: 27.8 ± 0.7, 5.8 ± 0.7